Lowest calculated barriers found (electronic energies, gas phase; products apart; closed-shell steps only; ±4 kJ/mol)

Reactions of N#CC(N)(C[N+](=O)[O-])c1ccc(N)cc1
* C=[N+]([O-])O.N#CC(=N)c1ccc(N)cc1, ΔE = 120 kJ/mol, barrier 170 kJ/mol

* * *

Reactions of CS(=O)CC(N)(C#N)C(N)=O
* C[S+](O)[CH-]C(N)(C#N)C(N)=O, ΔE = 117 kJ/mol, barrier 209 kJ/mol  ([1,3] hydrogen shift)
* CS(=O)CC(N)(C#N)C(=N)O, ΔE = 52 kJ/mol, barrier 212 kJ/mol  ([1,3] hydrogen shift)
* [CH2-][S+](O)CC(N)(C#N)C(N)=O, ΔE = 121 kJ/mol, barrier 223 kJ/mol  ([1,3] hydrogen shift)
* CS(=O)CC(N)=C=N.N=C=O, ΔE = 174 kJ/mol, barrier 254 kJ/mol  (loss of isocyanic acid)
* [CH2-][S+]1CC(N)(C(N)=O)C(=N)O1, ΔE = 55 kJ/mol, barrier 299 kJ/mol

* * *

Reactions of N#CC(N)COc1ccccc1
* N#C[C@@H]1CO[C@@]2(C=CC=CC2)N1, ΔE = 87 kJ/mol, barrier 321 kJ/mol
* NC1=C=N[C@@H]2C=CC=C[C@H]2OC1, ΔE = 279 kJ/mol, barrier 353 kJ/mol
* N#CC(N)C=O.c1ccccc1, ΔE = 49 kJ/mol, barrier 438 kJ/mol

* * *

Reactions of C=CCCC(N)(C#N)c1ccc(F)cc1
* N#C[C@@]1(N)CC[C@H]2C[C@@H]3C=C(F)[C@H]2C=C31, ΔE = 143 kJ/mol, barrier 241 kJ/mol